Computed reactions and barriers (electronic energies, gas phase; reactants and products apart; closed-shell steps only; from a machine-learned potential)

O=C(O)C/[CH:1]=[O+]/[B-:2](F)(F)[F:3]>>O=C(O)C[CH:1](O[B:2](F)F)[F:3]
broken B2-F3; formed C1-F3
reaction energy 0.5 ± 0.7 kcal/mol; Ea = 28.3 ± 0.7 kcal/mol

O=C(C/[CH:1]=[O+:2]/[B-](F)(F)F)[OH:3]>>O=C1C[CH:1]([OH+:2][B-](F)(F)F)[O:3]1
broken O3-H4; formed C1-O3, O2-H4
reaction energy 12.3 ± 0.7 kcal/mol; Ea = 53.3 ± 0.7 kcal/mol

OC([CH2:1]/C=[O+]/[B-](F)(F)F)=[O:2]>>[OH+]=C(/[CH:1]=C\O[B-](F)(F)F)[OH:2]
broken C1-H3; formed O2-H3
reaction energy -1.5 ± 0.7 kcal/mol; Ea = 54.8 ± 0.7 kcal/mol

N[CH2:1][C@@H:2](O)[C@:3](O)(C=[S:4])NO>>N/[CH:1]=[CH:2]\O.ON/[C:3](O)=C\[SH:4]
broken C1-H5, C2-C3; formed S4-H5
reaction energy 21.4 ± 0.7 kcal/mol; Ea = 40.5 ± 0.7 kcal/mol

NC[C@@H](O)[C@@](O)(N[OH:2])[CH:1]=S>>NC[C@@H](O)[C@@](O)([NH+]=[O:2])[CH2:1][S-]
broken O2-H3; formed C1-H3
reaction energy 32.5 ± 2.1 kcal/mol; Ea = 49.5 ± 2.1 kcal/mol

NC[C@H]([C@@](O)(NO)[CH:2]=[S:3])[OH:1]>>NC[C@@H]1[C@@](O)(NO)[CH2:2][S:3][O:1]1
broken O1-H4; formed O1-S3, C2-H4
reaction energy 3.0 ± 0.7 kcal/mol; Ea = 80.5 ± 0.7 kcal/mol

N[CH2:1][C@H:2]([C@](O)(C=S)NO)[OH:3]>>N/[CH:1]=[CH:2]/C(O)(C=S)NO.[OH2:3]
broken C1-H4, C2-O3; formed O3-H4
reaction energy 12.7 ± 0.7 kcal/mol; Ea = 82.2 ± 0.7 kcal/mol

C[C@@](C=O)(O[NH2:1])[C@H](N)[C:2]#[N:3]>>C[C@@]1(C=O)O[NH:1][C:2](=[NH:3])[C@H]1N
broken N1-H4; formed N1-C2, N3-H4
reaction energy -3.6 ± 0.7 kcal/mol; Ea = 65.6 ± 0.7 kcal/mol

CCNB(C)C(C)C(N=[CH2:1])=[CH2:2]>>CCNB(C)C(C)C1=N[CH2:1][CH2:2]1
formed C1-C2
reaction energy 0.4 ± 0.8 kcal/mol; Ea = 39.6 ± 0.8 kcal/mol

C=NC(C(C)B(C)[NH:2]CC)=[CH2:1]>>C=[N+]=C(C(C)/[B-](C)=[N:2]/CC)[CH3:1]
broken N2-H3; formed C1-H3
reaction energy 42.5 ± 0.8 kcal/mol; Ea = 46.1 ± 0.8 kcal/mol

C=N[C:1](C(C)[B:3](C)N[CH2:4]C)=[CH2:2]>>C=N[C:1]1([CH3:2])C(C)[B-:3]1(C)/[NH+]=[CH:4]/C
broken C4-H5; formed C1-B3, C2-H5
reaction energy 27.3 ± 0.8 kcal/mol; Ea = 50.1 ± 0.8 kcal/mol

C=NC(=C)C(C)B(C)[NH:1][CH2:2][CH3:3]>>C=NC(=C)C(C)B(C)[NH2:1].[CH2:2]=[CH2:3]
broken N1-C2, C3-H4; formed N1-H4
reaction energy 17.8 ± 0.8 kcal/mol; Ea = 95.2 ± 0.8 kcal/mol

FC1C[CH2:1]C1.O=[C:2]=C1NC1=[O:3]>>O=[C:2](C1=C([OH:3])N1)[C@@H:1]1C[C@H](F)C1
broken C1-H4; formed C1-C2, H4-O3
reaction energy -3.4 ± 0.8 kcal/mol; Ea = 62.2 ± 0.8 kcal/mol

FC1CC[CH2:1]1.O=[C:2]=C1NC1=[O:3]>>O=[C:2](C1=C([OH:3])N1)[C@H:1]1CC[C@@H]1F
broken C1-H4; formed C1-C2, H4-O3
reaction energy -6.7 ± 0.8 kcal/mol; Ea = 65.8 ± 0.8 kcal/mol

CC1=N[CH2:1]S1.N[C:2]12N[C:3]1=C2Cl>>CC1=N[C@H:1]([C@H:3]2N[C:2](N)=C2Cl)S1
broken C1-H4, C2-C3; formed C1-C3, H4-C3
reaction energy -70.5 ± 0.8 kcal/mol; Ea = 15.0 ± 0.8 kcal/mol

C[C:1]1=[N:2][CH2:3][S:4]1.N[C:5]12N[C:6]1=C2Cl>>C[C:1]#[N:2].N[C:5]1=C(Cl)[C:6]N1.[CH2:3]=[S:4]
broken C1-S4, N2-C3, C5-C6
reaction energy 10.8 ± 0.8 kcal/mol; Ea = 46.6 ± 0.8 kcal/mol